Loss of ethane, calculated barrier (gas phase, no zero-point energy; closed-shell steps only; machine-learned potential)

(barrier; kJ/mol)
- CCC(C)(O)/C(C)=C(/C)CCl → CC.CC(=O)/C(C)=C(/C)CCl: 365 ± 3
- C#CC1(CC)CCC(=O)B1[SiH3] → C#CC1=CCC(=O)B1[SiH3].CC: 280 ± 9
- CC[SiH](O)CC → CC.CC[SiH]=O: 280 ± 2
- BC(=C=C(N)Cl)C(O)CC → BC(=C=C(N)Cl)C=O.CC: 381 ± 3
- CC[C@H](N)[C@](C)(O)CC → CC.CCC(N)C(C)=O: 359 ± 3
- CC[Si]1(C)CCC(=O)C1 → CC.C[Si]1=CC(=O)CC1: 325 ± 3